Easiest reactions found, calculated (gas phase, no zero-point energy; reactants and products apart; closed-shell steps only; machine-learned potential)

Reactant: CO[C@]1(C)C=C[C@]1(C)PN
Product: CO/C(C)=C/C=C(/C)PN
Reaction energy: -14.0 ± 0.7 kcal/mol
Barrier: 21.0 ± 0.7 kcal/mol

Reactant: CO[C@]1(C)C=C[C@]1(C)PN
Product: C=O.CC1=CCC1(C)PN
Reaction energy: 7.2 ± 0.7 kcal/mol
Barrier: 49.9 ± 0.7 kcal/mol

Reactant: CO[C@]1(C)C=C[C@]1(C)PN
Product: CO[C@]1(C)[C@H]2C[C@]1(C)P2N
Reaction energy: -2.9 ± 0.7 kcal/mol
Barrier: 50.2 ± 2.1 kcal/mol

Reactant: CO[C@]1(C)C=C[C@]1(C)PN
Product: CO[C@]1(C)[C@H]2C[C@]1(C)PN2
Reaction energy: -10.9 ± 0.7 kcal/mol
Barrier: 62.8 ± 0.7 kcal/mol

---

Reactant: C/N=C\COCCl
Product: C=CNC.O=CCl
Reaction energy: -0.7 ± 0.5 kcal/mol
Barrier: 53.2 ± 0.5 kcal/mol

Reactant: C/N=C\COCCl
Product: C/N=C\CCl.C=O
Reaction energy: 13.4 ± 0.5 kcal/mol
Barrier: 77.6 ± 0.6 kcal/mol

Reactant: C/N=C\COCCl
Product: CN[C]COCCl
Reaction energy: 32.7 ± 0.5 kcal/mol
Barrier: 80.4 ± 0.5 kcal/mol

Reactant: C/N=C\COCCl
Product: C=C=NC.OCCl
Reaction energy: 16.9 ± 0.5 kcal/mol
Barrier: 86.7 ± 0.5 kcal/mol

Reactant: C/N=C\COCCl
Product: CN[C@H]1CO[C@@H]1Cl
Reaction energy: 1.9 ± 0.5 kcal/mol
Barrier: 95.4 ± 0.5 kcal/mol

---

Reactant: C=NC1(S)CC1.ON/C=C\Br
Product: C=NC1(SC(CBr)NO)CC1
Reaction energy: -22.8 ± 0.8 kcal/mol
Barrier: 31.7 ± 0.8 kcal/mol

Reactant: C=NC1(S)CC1.ON/C=C\Br
Product: CN(C(Br)/C=N/O)C1(S)CC1
Reaction energy: -29.8 ± 0.8 kcal/mol
Barrier: 39.8 ± 0.8 kcal/mol

Reactant: C=NC1(S)CC1.ON/C=C\Br
Product: ONC(/C=N/C1(S)CC1)CBr
Reaction energy: -26.3 ± 0.8 kcal/mol
Barrier: 73.8 ± 0.8 kcal/mol

---

Reactant: C=C(S)SP(C)N
Product: CC(=S)S.CP=N
Reaction energy: 34.6 ± 0.5 kcal/mol
Barrier: 32.5 ± 0.5 kcal/mol

Reactant: C=C(S)SP(C)N
Product: C=C([S-])[SH+]P(C)N
Reaction energy: 33.3 ± 0.5 kcal/mol
Barrier: 38.1 ± 0.5 kcal/mol

Reactant: C=C(S)SP(C)N
Product: CP(N)CC(=S)S
Reaction energy: 0.4 ± 0.5 kcal/mol
Barrier: 40.2 ± 0.5 kcal/mol

Reactant: C=C(S)SP(C)N
Product: C=PN.CC(=S)S
Reaction energy: 29.5 ± 0.5 kcal/mol
Barrier: 41.7 ± 0.5 kcal/mol

Reactant: C=C(S)SP(C)N
Product: CC(=S)SP(C)N
Reaction energy: -11.4 ± 0.5 kcal/mol
Barrier: 46.7 ± 0.5 kcal/mol

Reactant: C=C(S)SP(C)N
Product: C=C(S)S.CP=N
Reaction energy: 44.6 ± 0.5 kcal/mol
Barrier: 58.1 ± 0.5 kcal/mol

---

Reactant: CC(=O)C#CC1(C)CC1
Product: C=C(O)C#CC1(C)CC1
Reaction energy: 10.7 ± 0.4 kcal/mol
Barrier: 68.3 ± 0.4 kcal/mol

Reactant: CC(=O)C#CC1(C)CC1
Product: CC1=C=C=C(C)OCC1
Reaction energy: 26.2 ± 0.4 kcal/mol
Barrier: 68.4 ± 2.0 kcal/mol

Reactant: CC(=O)C#CC1(C)CC1
Product: CC(O)=C=C1CC12CC2
Reaction energy: 36.8 ± 0.4 kcal/mol
Barrier: 79.8 ± 0.4 kcal/mol

Reactant: CC(=O)C#CC1(C)CC1
Product: CC(=O)/C=C1/[C@H]2C[C@@]12C
Reaction energy: 5.0 ± 0.4 kcal/mol
Barrier: 90.3 ± 2.0 kcal/mol

Reactant: CC(=O)C#CC1(C)CC1
Product: C=CC(C)=C=CC(C)=O
Reaction energy: -12.4 ± 0.4 kcal/mol
Barrier: 94.2 ± 2.1 kcal/mol

---

Reactant: COC1([O-])C=CC(=O)C=C1C(C)(C)C
Product: CC(C)(C)C1=CC([O-])(CO)C=CC1=O
Reaction energy: -6.5 ± 0.6 kcal/mol
Barrier: 58.4 ± 0.6 kcal/mol

---

Reactant: C#CC(S)C(=C)C
Product: C#CC1SC1(C)C
Reaction energy: -7.3 ± 0.5 kcal/mol
Barrier: 50.6 ± 0.5 kcal/mol

Reactant: C#CC(S)C(=C)C
Product: C=C(C)C=C=CS
Reaction energy: -7.2 ± 0.5 kcal/mol
Barrier: 58.8 ± 0.5 kcal/mol

Reactant: C#CC(S)C(=C)C
Product: C=C(C)C1SC1=C
Reaction energy: -12.2 ± 0.5 kcal/mol
Barrier: 61.0 ± 0.5 kcal/mol

Reactant: C#CC(S)C(=C)C
Product: CC1=CCC(S)=C1
Reaction energy: -38.8 ± 0.5 kcal/mol
Barrier: 73.3 ± 0.5 kcal/mol

---

Reactant: CC(=O)[SiH3].O=c1ccsn1O
Product: C=C(O)[SiH3].[O-][n+]1sccc1O
Reaction energy: 8.9 ± 0.8 kcal/mol
Barrier: 18.5 ± 0.9 kcal/mol

Reactant: CC(=O)[SiH3].O=c1ccsn1O
Product: C=C([SiH3])OC1CC(=O)N(O)S1
Reaction energy: -2.3 ± 0.8 kcal/mol
Barrier: 42.7 ± 0.8 kcal/mol

Reactant: CC(=O)[SiH3].O=c1ccsn1O
Product: C=C([SiH3])OC1CSN(O)C1=O
Reaction energy: 2.4 ± 0.8 kcal/mol
Barrier: 47.6 ± 0.8 kcal/mol

Reactant: CC(=O)[SiH3].O=c1ccsn1O
Product: CC(=O)[SiH2]Oc1ccsn1.O
Reaction energy: -86.0 ± 0.8 kcal/mol
Barrier: 55.0 ± 2.1 kcal/mol

Reactant: CC(=O)[SiH3].O=c1ccsn1O
Product: CC(=O)[SiH2]OC1=CCSN1O
Reaction energy: -31.4 ± 0.8 kcal/mol
Barrier: 68.1 ± 0.8 kcal/mol

---

Reactant: O=C=C(F)[C@H]1N[C@@H]1Br
Product: O=C1NC(Br)C=C1F
Reaction energy: -60.6 ± 0.6 kcal/mol
Barrier: 28.9 ± 0.6 kcal/mol

Reactant: O=C=C(F)[C@H]1N[C@@H]1Br
Product: N=CC(Br)C(F)=C=O
Reaction energy: -17.4 ± 0.6 kcal/mol
Barrier: 34.3 ± 0.6 kcal/mol

Reactant: O=C=C(F)[C@H]1N[C@@H]1Br
Product: O=C1C(F)=CNC1Br
Reaction energy: -43.9 ± 0.6 kcal/mol
Barrier: 43.2 ± 0.7 kcal/mol

Reactant: O=C=C(F)[C@H]1N[C@@H]1Br
Product: Br.O=C=C(F)C1C=N1
Reaction energy: 26.2 ± 0.6 kcal/mol
Barrier: 47.7 ± 0.6 kcal/mol

Reactant: O=C=C(F)[C@H]1N[C@@H]1Br
Product: O=C[C@]1(F)[C@@H]2[C@@H](Br)N21
Reaction energy: 6.6 ± 0.6 kcal/mol
Barrier: 57.8 ± 2.1 kcal/mol

---

Reactant: CC1C=C(N)C=N1
Product: CC1=NC=C(N)C1
Reaction energy: -0.3 ± 0.5 kcal/mol
Barrier: 31.2 ± 0.5 kcal/mol

Reactant: CC1C=C(N)C=N1
Product: Cc1cc(N)c[nH]1
Reaction energy: -10.5 ± 0.5 kcal/mol
Barrier: 34.6 ± 0.5 kcal/mol

Reactant: CC1C=C(N)C=N1
Product: CC1C=NC=C1N
Reaction energy: 4.0 ± 0.5 kcal/mol
Barrier: 49.3 ± 0.5 kcal/mol

Reactant: CC1C=C(N)C=N1
Product: Cn1ccc(N)c1
Reaction energy: -3.3 ± 0.5 kcal/mol
Barrier: 52.9 ± 0.5 kcal/mol

---

Reactant: C/C=C(/CC)C1OP1
Product: C/C=C(\C=[PH+]\[O-])CC
Reaction energy: -9.7 ± 0.6 kcal/mol
Barrier: 29.1 ± 2.1 kcal/mol

Reactant: C/C=C(/CC)C1OP1
Product: CCC1(CC)C2OP21
Reaction energy: 8.8 ± 0.6 kcal/mol
Barrier: 47.1 ± 0.7 kcal/mol

Reactant: C/C=C(/CC)C1OP1
Product: C=C/C(=C/PO)CC
Reaction energy: -14.7 ± 0.6 kcal/mol
Barrier: 53.8 ± 0.8 kcal/mol

Reactant: C/C=C(/CC)C1OP1
Product: C/C=C(/CC)C(=O)P
Reaction energy: -6.6 ± 0.6 kcal/mol
Barrier: 58.5 ± 2.1 kcal/mol

---

Reactant: C#CO[C@H]1S[C@H]2OC[C@@]12C
Product: C[C@@]1(C=S)CO[C@@H]1C=C=O
Reaction energy: -37.3 ± 0.7 kcal/mol
Barrier: 46.7 ± 0.7 kcal/mol

Reactant: C#CO[C@H]1S[C@H]2OC[C@@]12C
Product: C#COC=S.CC1=COC1
Reaction energy: 29.4 ± 0.7 kcal/mol
Barrier: 48.5 ± 0.8 kcal/mol

Reactant: C#CO[C@H]1S[C@H]2OC[C@@]12C
Product: C#CO/C=C(/C)COC=S
Reaction energy: -8.5 ± 0.7 kcal/mol
Barrier: 48.8 ± 2.1 kcal/mol

Reactant: C#CO[C@H]1S[C@H]2OC[C@@]12C
Product: C#COC(SC=O)C(=C)C
Reaction energy: -17.8 ± 0.7 kcal/mol
Barrier: 57.2 ± 0.7 kcal/mol

Reactant: C#CO[C@H]1S[C@H]2OC[C@@]12C
Product: C#COC1SC=C1C.C=O
Reaction energy: 16.6 ± 0.7 kcal/mol
Barrier: 57.5 ± 0.8 kcal/mol

Reactant: C#CO[C@H]1S[C@H]2OC[C@@]12C
Product: C#CO[C@H]1OC[C@]1(C)C=S
Reaction energy: -0.4 ± 0.7 kcal/mol
Barrier: 70.8 ± 0.7 kcal/mol